Calculated relative energies of isomers, kJ/mol (electronic energies, gas phase; best shapes found; from a machine-learned potential, ±3 kJ/mol)

| isomer | energy |
|---|---|
| N=C=C=C1CC1CC=O | 0 |
| N=C=C1OCCC2C=C12 | 70 |
| C1=N[C@]12OCC[C@@H]1C=C12 | 108 |
| N=C1[C@]23[C@@H]4[C@H]2CCO[C@@]143 | 120 |

---

| isomer | energy |
|---|---|
| CNC(=N)COC | 0 |
| C/N=C(/N)COC | 13 |
| CN/C(N)=C\OC | 54 |

---

| isomer | energy |
|---|---|
| NP1NC(Cl)C=CO1 | 0 |
| NP1N[C@H](Cl)[C@@H]1C=O | 100 |
| N/P=N\C(Cl)/C=C\O | 107 |
| N=PNC(Cl)/C=C/O | 140 |

---

| isomer | energy |
|---|---|
| C/N=C(\O)NC(C)(C)N | 0 |
| C/N=C(\[O-])[NH2+]C(C)(C)N | 48 |
| C/N=C(\O)[N-]C(C)(C)[NH3+] | 174 |